Calculated reactions, lowest barriers found (gas phase, no zero-point energy; products apart, ions in contact; from a machine-learned potential)

reactant: CC(N(C)C)N1CO1
product: CC(NC=O)N(C)C
barrier: 38.6 ± 2.1 kcal/mol
reaction energy: -67.2 ± 0.6 kcal/mol

reactant: CC(N(C)C)N1CO1
product: C/C=N/OCN(C)C
barrier: 49.3 ± 0.6 kcal/mol
reaction energy: -17.9 ± 0.6 kcal/mol

reactant: CC(N(C)C)N1CO1
product: CC1N([O-])C[N+]1(C)C
barrier: 54.2 ± 0.6 kcal/mol
reaction energy: 41.1 ± 0.6 kcal/mol

---

reactant: OB(O)CC=[OH+]
product: C=C[OH+]B(O)O
barrier: 31.9 ± 0.4 kcal/mol
reaction energy: -3.1 ± 0.4 kcal/mol

reactant: OB(O)CC=[OH+]
product: CC=O.OB=[OH+]
barrier: 61.5 ± 0.5 kcal/mol
reaction energy: 43.8 ± 0.4 kcal/mol

reactant: OB(O)CC=[OH+]
product: C=C=O.OB[OH2+]
barrier: 62.1 ± 0.4 kcal/mol
reaction energy: 39.4 ± 0.4 kcal/mol

reactant: OB(O)CC=[OH+]
product: OB(O)/C=C\[OH2+]
barrier: 65.0 ± 0.4 kcal/mol
reaction energy: 12.0 ± 0.4 kcal/mol

---

reactant: CC#COC(CC)OOC
product: C/C=C/OOC.CC=C=O
barrier: 34.4 ± 0.4 kcal/mol
reaction energy: -5.1 ± 0.4 kcal/mol

reactant: CC#COC(CC)OOC
product: C=O.CC#COC(O)CC
barrier: 40.7 ± 2.0 kcal/mol
reaction energy: -45.0 ± 0.4 kcal/mol